Calculated reactions (electronic energies, gas phase; closed-shell steps only; machine-learned potential)

BOC#C[C@@]1(C)C=C[C@@H]1N
  BOC#C/C(C)=C/C=C/N   activation energy 21.6 ± 0.7 kcal/mol  (ring opening)
  BOC#C/C(C)=C\C=C/N   activation energy 37.9 ± 0.8 kcal/mol  (ring opening)
  BOC#C[C@@]1(C)C[C@@H]2N[C@@H]21   activation energy 80.5 ± 0.7 kcal/mol
C/N=C(/OC)C(F)OC(=O)O
  C/[NH+]=C(/OC)C([O-])F.O=C=O   activation energy 39.1 ± 0.8 kcal/mol  (loss of carbon dioxide)
  C=N[C@@]1(OC)O[C@H](O)O[C@H]1F   activation energy 67.7 ± 0.8 kcal/mol
  C=N[C@@]1(OC)O[C@H](O)O[C@@H]1F   activation energy 67.8 ± 0.8 kcal/mol
  C=N/C(=C\OC(=O)O)OC.F   activation energy 83.9 ± 0.8 kcal/mol  (loss of hydrogen fluoride)
  CO[C@@]1(O)O[C@H](F)C(=O)N1C   activation energy 95.7 ± 0.8 kcal/mol
C[C@@H]1C[C@](C)(S)[C@H]1C
  C=C[C@H](C)C[C@H](C)S   activation energy 62.2 ± 2.1 kcal/mol
  CCC(C)CC(C)=S   activation energy 63.3 ± 0.6 kcal/mol
  CC(=S)C(C)C(C)C   activation energy 64.3 ± 0.6 kcal/mol
  CC1=C(C)C(C)C1.S   activation energy 65.5 ± 0.6 kcal/mol  (loss of hydrogen sulfide)
  CC1=C[C@@H](C)[C@@H]1C.S   activation energy 66.7 ± 0.6 kcal/mol  (loss of hydrogen sulfide)
  C=C1C[C@@H](C)[C@@H]1C.S   activation energy 70.1 ± 0.6 kcal/mol  (loss of hydrogen sulfide)
  C.C[C@@H]1CC(=S)[C@H]1C   activation energy 89.7 ± 2.1 kcal/mol  (loss of methane)